Isomers, calculated energies in kcal/mol (gas phase, no zero-point energy; best shapes found; from a machine-learned potential, ±0.6 kcal/mol)

| isomer | energy |
|---|---|
| CC[C@H]1CC[C@@H]1CNC=O | 0 |
| CC[C@@]12CC[C@@H]1CN[C@H]2O | 6 |
| CC[C@@]1(C=O)CC[C@@H]1CN | 14 |
| CC[C@@]1(CO)CC[C@@H]1C=N | 19 |

| isomer | energy |
|---|---|
| C/N=C1/C[C@@H]2CS[C@H]1C2 | 0 |
| C=NC1=CSCC(C)C1 | 10 |
| CNC1=CCC(C=S)C1 | 15 |
| C=NC1=CCC(CS)C1 | 15 |

| isomer | energy |
|---|---|
| O=CCN(O)/C=C\C(=O)F | 0 |
| O=C(F)/C=C/N(O)/C=C\O | 4 |
| O[C@@H]1CN2O[C@H]2C=C(F)O1 | 27 |
| O=CCN(O)C=C=C(O)F | 43 |
| OC1CN(O)C=C=C(F)O1 | 47 |

| isomer | energy |
|---|---|
| C=C1C=C(O)CO1 | 0 |
| C=C=CC(=O)CO | 15 |
| CC#CC(=O)CO | 16 |
| C=CC1=C(O)CO1 | 32 |
| C=C=C=C(O)CO | 37 |
| C=C=CC1(O)CO1 | 38 |